Calculated reaction energies (electronic energies, gas phase; relative to separate molecules; ±0.6 kcal/mol)

Br.C=C=C[Si](C)(C)C
* C=C(Br)C[Si](C)(C)C, reaction energy -28.7 kcal/mol  (addition)
* C=C(CBr)[Si](C)(C)C, reaction energy -27.6 kcal/mol
* C=CC(Br)[Si](C)(C)C, reaction energy -28.0 kcal/mol  (addition)
* C[Si](C)(C)/C=C/CBr, reaction energy -28.1 kcal/mol  (addition)